CC#CCC#N with 6 partners: lowest calculated barriers found (gas phase, electronic energies; relative to separate molecules; closed-shell steps only; machine-learned potential, ±3 kJ/mol)

2-methoxybutadiene: COC1=CCC(CC#N)=C(C)C1, barrier 115 kJ/mol, ΔE -231 kJ/mol
N,N-dimethylvinylamine: CC(=C=CC#N)C(C)N(C)C, barrier 120 kJ/mol, ΔE -95 kJ/mol
pyridine: CC1=C(CC#N)[C@@H]2C=C[C@H]1N=C2, barrier 139 kJ/mol, ΔE -62 kJ/mol
aniline: CC1=C(CC#N)[C@@H]2C=C[C@H]1C=C2N, barrier 159 kJ/mol, ΔE -31 kJ/mol
hydrazine: CC#CCC(=N)NN, barrier 199 kJ/mol, ΔE -80 kJ/mol
trimethylphosphine: CC#CC/C(=N/C)P(C)C, barrier 309 kJ/mol, ΔE 7 kJ/mol